Computed activation energies (gas phase, no zero-point energy; closed-shell steps only; ±0.5 kcal/mol)

Start: CC#CC(C)CS
→ C=S.CC=C=CC: activation energy 45.2 kcal/mol
→ C/C=C1/SCC1C: activation energy 68.1 kcal/mol
→ C=C(C)C#CC.S: activation energy 72.9 kcal/mol
→ CC#CCC(C)S: activation energy 87.8 kcal/mol

Start: CC#CCCC#CP
→ CC#CCCC=C=P: activation energy 60.6 kcal/mol
→ CC#CC1C/C1=C\P: activation energy 99.6 kcal/mol